Computed reactions and their energies (gas phase, no zero-point energy; products apart; from a machine-learned potential, ±3 kJ/mol)

reaction, reaction energy (kJ/mol)
O=C1O[C@@H]2SOCC[C@]12P -> O=C=O.PC1=CSOCC1 | -73
O=C1O[C@@H]2SOCC[C@]12P -> O[C@]12O[C@@H]3SOCC[C@@]31P2 | 125
O=C1O[C@@H]2SOCC[C@]12P -> O=C=C(P)CCOSC=O | 63
O=C1O[C@@H]2SOCC[C@]12P -> O=C1P[C@@]12CCOS[C@H]2O | 85
O=C1O[C@@H]2SOCC[C@]12P -> O=C=C1CCOSC1OP | 50
O=C1O[C@@H]2SOCC[C@]12P -> C=C[C@]1(P)C(=O)O[C@@H]1SO | 41